Calculated barriers for different R in [R]CS(=O)(=O)Cl with formic acid (addition) (gas phase, electronic energies; relative to separate molecules; lowest routes found; machine-learned potential, ±0.7 kcal/mol)

R = ethynyl: C#CCS(=O)(=O)Cl.O=CO → C#CC=S(=O)(Cl)OC(O)O

R,barrier / kcal/mol,reaction energy / kcal/mol
ethynyl,43.1,+39.6
trifluoromethyl,44.9,+43.3
mercapto,45.8,+43.6
H,49.9,+46.3
isopropyl,50.5,+45.8